Computed reactions, easiest found (gas phase, electronic energies; relative to the pair in contact; products in contact; closed-shell steps only; ±0.6 kcal/mol)

Reactions of CN(C)/C=C(\[O-])F.O

| product | barrier (kcal/mol) | reaction energy (kcal/mol) | kind |
|---|---|---|---|
| CN(C)CC([O-])(O)F | 22.5 | -7.0 | addition |

Reactions of O[SiH2]Cc1ccccc1.[Cl-]

| product | barrier (kcal/mol) | reaction energy (kcal/mol) | kind |
|---|---|---|---|
| Cl[SiH2][CH-]c1ccccc1.O | 47.8 | 31.1 |  |

Reactions of F.[N-]=C=NCC1CO1

| product | barrier (kcal/mol) | reaction energy (kcal/mol) | kind |
|---|---|---|---|
| FNCC1CO1.[C-]#N | 83.7 | 65.1 |  |